Computed reactant, transition state and product (gas phase, electronic energies; ±2 kJ/mol)

CCCCC(N)(O)P → CCCCC(=O)P.N (loss of ammonia)

22
reactant, positions in Å
C -2.953 -0.254 -1.127
C -1.582 0.399 -1.234
C -0.610 -0.128 -0.186
C 0.772 0.494 -0.326
C 1.797 0.175 0.760
N 1.342 0.716 2.028
O 3.027 0.805 0.444
P 2.305 -1.630 0.919
H -2.882 -1.332 -1.277
H -3.646 0.142 -1.868
H -3.385 -0.085 -0.141
H -1.679 1.481 -1.121
H -1.166 0.226 -2.229
H -0.542 -1.214 -0.278
H -1.029 0.077 0.804
H 1.211 0.201 -1.280
H 0.672 1.585 -0.337
H 0.415 0.386 2.263
H 1.972 0.447 2.774
H 2.881 1.750 0.566
H 0.998 -2.149 1.051
H 2.382 -1.932 -0.460

22
transition state, 165 kJ/mol above the reactant
C -3.034 -0.410 -0.832
C -1.709 0.284 -1.114
C -0.603 -0.168 -0.170
C 0.736 0.473 -0.505
C 1.896 0.230 0.452
N 1.575 0.918 1.822
O 3.007 0.960 0.189
P 2.428 -1.543 0.794
H -2.937 -1.490 -0.949
H -3.816 -0.069 -1.509
H -3.367 -0.217 0.188
H -1.833 1.366 -1.035
H -1.401 0.085 -2.143
H -0.519 -1.255 -0.215
H -0.896 0.071 0.859
H 1.080 0.142 -1.486
H 0.629 1.562 -0.575
H 0.689 1.407 1.875
H 1.727 0.340 2.641
H 2.527 1.475 1.398
H 1.220 -2.252 0.580
H 2.898 -1.746 -0.517

22
product, 5 kJ/mol relative to the reactant
C -2.994 -0.387 -0.388
C -1.735 0.178 -1.029
C -0.473 -0.278 -0.311
C 0.786 0.297 -0.956
C 2.055 -0.126 -0.263
N 0.976 1.536 2.393
O 2.891 0.663 0.122
P 2.290 -1.942 0.120
H -2.981 -1.477 -0.402
H -3.890 -0.057 -0.910
H -3.072 -0.069 0.652
H -1.775 1.270 -1.020
H -1.686 -0.123 -2.079
H -0.435 -1.371 -0.316
H -0.507 0.041 0.733
H 0.853 -0.037 -1.996
H 0.763 1.387 -0.950
H 0.701 2.299 2.998
H 1.459 0.867 2.979
H 1.672 1.896 1.751
H 1.768 -2.449 -1.089
H 3.634 -1.957 -0.295

Bond lengths, start to saddle to product (Å; atoms in order): C5-N6 1.45, 1.57, 3.31; O7-H20 0.96, 1.40, 2.38; N6-H20 2.36, 1.18, 1.01